Calculated reaction path (gas phase, no zero-point energy; ±0.03 eV)

CCS/C=C(\Cl)C/C=C\Cl → C=C.S=CC(Cl)C/C=C\Cl (loss of ethylene)

Reactant (Å):
C 2.618 -0.995 -1.088
C 1.657 -2.163 -1.226
S 0.536 -2.345 0.184
C -0.459 -0.944 -0.088
C -1.327 -0.436 0.790
Cl -1.499 -1.153 2.359
C -2.165 0.783 0.545
C -1.709 1.935 1.393
C -0.839 2.865 1.013
Cl -0.104 2.895 -0.553
H 3.272 -0.939 -1.958
H 3.232 -1.111 -0.196
H 2.082 -0.051 -1.004
H 1.060 -2.089 -2.134
H 2.196 -3.109 -1.267
H -0.371 -0.462 -1.055
H -3.209 0.558 0.764
H -2.088 1.044 -0.509
H -2.081 2.004 2.406
H -0.511 3.670 1.650

Transition state (Å), 2.24 eV above it:
C 1.730 -0.642 -0.118
C 1.820 -1.962 -0.550
S -0.377 -2.913 -0.866
C -1.137 -1.450 -0.828
C -0.952 -0.549 0.245
Cl -0.824 -1.224 1.867
C -1.618 0.812 0.228
C -0.839 1.840 0.988
C 0.018 2.706 0.455
Cl 0.366 2.778 -1.238
H 1.911 0.152 -0.834
H 1.975 -0.419 0.913
H 0.349 -0.394 -0.000
H 2.029 -2.178 -1.586
H 2.044 -2.741 0.161
H -1.477 -0.992 -1.755
H -2.616 0.718 0.657
H -1.722 1.119 -0.813
H -0.957 1.874 2.063
H 0.570 3.427 1.033

Product (Å), at +1.15 eV:
C 2.789 -0.553 -0.296
C 2.480 -1.789 -0.682
S -1.377 -3.094 -0.702
C -1.173 -1.509 -0.884
C -0.766 -0.493 0.141
Cl -0.421 -1.194 1.735
C -1.830 0.604 0.259
C -1.379 1.726 1.140
C -0.625 2.746 0.739
Cl -0.065 2.914 -0.889
H 3.249 0.154 -0.973
H 2.595 -0.216 0.713
H 0.170 -0.050 -0.202
H 2.679 -2.132 -1.688
H 2.019 -2.491 -0.001
H -1.333 -1.050 -1.859
H -2.749 0.163 0.643
H -2.027 0.981 -0.747
H -1.653 1.704 2.186
H -0.295 3.540 1.389

Changing bonds at start, saddle and product (Å; atoms numbered as listed): C1-H13 1.09, 1.41, 2.67; C2-S3 1.81, 2.41, 4.07; C5-H13 3.87, 1.33, 1.09


c1cc(C2CC2)[nH]c1C1CC1 → C/C=C/c1ccc(C2CC2)[nH]1

Reactant (Å):
C 0.326 -1.052 -1.362
C -0.827 -0.232 -1.530
C -1.201 0.220 -0.287
N -0.310 -0.304 0.617
C 0.629 -1.079 -0.021
C -2.304 1.094 0.150
C -2.021 2.543 0.475
C -2.785 2.180 -0.765
C 1.710 -1.737 0.731
C 2.911 -0.925 1.159
C 3.039 -1.948 0.068
H 0.871 -1.570 -2.132
H -1.332 -0.007 -2.453
H -0.303 -0.095 1.598
H -3.065 0.621 0.758
H -2.560 2.994 1.293
H -1.003 2.879 0.346
H -2.274 2.287 -1.710
H -3.843 2.385 -0.788
H 1.401 -2.512 1.421
H 2.921 0.114 0.866
H 3.354 -1.143 2.118
H 3.148 -1.587 -0.942
H 3.570 -2.861 0.290

Transition state (Å), 2.74 eV above it:
C 0.810 -0.445 -1.294
C -0.212 0.535 -1.277
C -0.711 0.613 0.020
N 0.020 -0.291 0.765
C 0.940 -0.943 -0.015
C -1.749 1.393 0.599
C -3.578 3.204 0.288
C -2.676 2.126 -0.172
C 1.871 -1.922 0.569
C 3.364 -1.680 0.494
C 2.732 -2.759 -0.333
H 1.396 -0.744 -2.146
H -0.542 1.130 -2.110
H -0.128 -0.470 1.741
H -1.852 1.390 1.678
H -4.321 3.563 -0.405
H -3.747 3.343 1.347
H -2.530 2.092 -1.247
H -3.734 1.663 0.048
H 1.518 -2.405 1.469
H 3.675 -0.779 -0.013
H 3.969 -1.973 1.338
H 2.635 -2.591 -1.396
H 2.902 -3.786 -0.048

Product (Å), at -0.43 eV:
C 0.460 -1.004 -1.410
C -0.607 -0.070 -1.431
C -0.829 0.343 -0.133
N 0.076 -0.329 0.657
C 0.872 -1.147 -0.103
C -1.778 1.271 0.454
C -3.551 3.037 0.396
C -2.558 2.116 -0.231
C 1.935 -1.966 0.501
C 3.295 -1.356 0.757
C 3.112 -2.364 -0.340
H 0.873 -1.530 -2.253
H -1.165 0.252 -2.293
H 0.179 -0.194 1.646
H -1.853 1.259 1.538
H -3.334 4.077 0.148
H -3.550 2.937 1.481
H -2.474 2.142 -1.313
H -4.560 2.828 0.037
H 1.609 -2.698 1.230
H 3.427 -0.324 0.467
H 3.827 -1.662 1.645
H 3.132 -2.003 -1.356
H 3.518 -3.352 -0.194

Bond lengths, start to saddle to product (Å; atoms in order): C6-C7 1.51, 2.59, 2.50; C8-H19 1.08, 1.18, 2.14; C7-H19 2.22, 1.57, 1.09


Fc1ccc(C2CCC2)[nH]1 → FC1=NC(C2CCC2)C=C1 ([1,5] hydrogen shift)

Reactant (Å):
C -1.752 -1.016 0.928
C -2.325 -0.336 2.049
C -1.564 0.778 2.214
N -0.577 0.826 1.282
C -0.682 -0.290 0.471
F -1.653 1.763 3.100
C 0.251 -0.532 -0.652
C 1.785 -0.515 -0.423
C 1.940 0.083 -1.837
C 0.471 0.546 -1.745
H -2.094 -1.942 0.501
H -3.176 -0.621 2.639
H 0.108 1.556 1.217
H -0.031 -1.472 -1.127
H 2.056 0.216 0.341
H 2.271 -1.460 -0.194
H 2.705 0.839 -1.991
H 2.057 -0.703 -2.582
H 0.404 1.549 -1.319
H -0.153 0.497 -2.634

Transition state (Å), 1.95 eV above it:
C -1.665 -1.002 1.034
C -2.346 -0.189 1.938
C -1.574 0.956 2.061
N -0.476 0.980 1.301
C -0.505 -0.326 0.631
F -1.800 1.954 2.908
C 0.350 -0.547 -0.569
C 1.879 -0.334 -0.493
C 1.826 0.206 -1.938
C 0.325 0.492 -1.720
H -1.960 -1.982 0.693
H -3.249 -0.409 2.481
H 0.233 -0.008 1.649
H 0.135 -1.543 -0.958
H 2.119 0.463 0.210
H 2.496 -1.205 -0.283
H 2.472 1.042 -2.190
H 1.974 -0.593 -2.662
H 0.172 1.489 -1.309
H -0.365 0.324 -2.544

Product (Å), at +0.22 eV:
C -1.567 -0.981 1.055
C -2.274 0.050 1.537
C -1.271 1.066 1.846
N -0.063 0.768 1.599
C -0.114 -0.590 1.057
F -1.622 2.238 2.352
C 0.520 -0.672 -0.324
C 1.938 -0.099 -0.533
C 1.479 0.382 -1.928
C 0.018 0.275 -1.438
H -1.945 -1.930 0.705
H -3.337 0.149 1.679
H 0.452 -1.237 1.737
H 0.475 -1.708 -0.665
H 2.106 0.739 0.140
H 2.775 -0.791 -0.477
H 1.829 1.354 -2.267
H 1.694 -0.362 -2.693
H -0.323 1.218 -1.014
H -0.730 -0.105 -2.129

Bond lengths, start to saddle to product (Å; atoms in order): N4-H13 1.00, 1.27, 2.07; C5-H13 2.14, 1.30, 1.10